Addition, calculated (gas phase, no zero-point energy; relative to separate molecules; closed-shell steps only; machine-learned potential)

barrier, reaction energy in kJ/mol
CC(C)N=S.CN(C)CO>>CC(C)[N-]SOC[NH+](C)C  123 ± 9  +18 ± 9
C=C1CC(=O)S1.ONC(F)(F)P1OS1>>C=C1CC(O)(N(O)C(F)(F)P2OS2)S1  161 ± 4  -5 ± 4
C=C(CO)OP.NCCC(=O)S>>NCCC(O)(S)C/C(=C\O)OP  162 ± 4  -22 ± 4
C=C(N)C#CCl.CC#CCC>>C=C=C(CC)C(C)(N)C#CCl  168 ± 3  -66 ± 3
C=C(N)C#CCl.CC#CCC>>CC=C=C(C)C(C)(N)C#CCl  187 ± 9  -77 ± 3
C=C1CC(=O)S1.ONC(F)(F)P1OS1>>O=C1CC(CONC(F)(F)P2OS2)S1  240 ± 4  -69 ± 4